[R]c1cc(CF)n[nH]1 ([1,5] hydrogen shift): computed barriers against R (gas phase, electronic energies; lowest routes found; machine-learned potential, ±0.03 eV)

R = 2-hydroxyethyl: OCCc1cc(CF)n[nH]1 → OCCc1cc(CF)[nH]n1

| R | barrier (eV) | reaction energy (eV) |
|---|---|---|
| carboxymethyl | 2.32 | +0.07 |
| carboxy | 2.38 | +0.10 |
| 2-hydroxyethyl | 2.34 | +0.04 |
| silyl | 2.25 | +0.08 |
| H | 2.22 | +0.04 |
| mercapto | 2.24 | +0.06 |